Substituent effects on [R]CC(O)(O)C(C)(C)C (loss of water), computed (gas phase, no zero-point energy; products apart; lowest routes found)

R = propynyl: CC#CCC(O)(O)C(C)(C)C → CC#CCC(=O)C(C)(C)C.O

| R | barrier (eV) | reaction energy (eV) |
|---|---|---|
| bromo | 2.04 ± 0.03 | +0.46 ± 0.03 |
| propynyl | 1.93 ± 0.02 | +0.44 ± 0.02 |
| 2-thienyl | 1.90 ± 0.04 | +0.42 ± 0.04 |
| hydroxymethyl | 2.10 ± 0.02 | +0.32 ± 0.02 |
| methoxy | 1.95 ± 0.02 | +0.49 ± 0.02 |
| methylthio | 2.02 ± 0.03 | +0.42 ± 0.03 |